Lowest calculated barriers found (electronic energies, gas phase; reactants and products apart; closed-shell steps only; ±0.6 kcal/mol)

reaction, reaction energy, barrier (kcal/mol)
N=C(S)/C=C/N.ONCOP >> N=C(S)C(CN)POCNO  -18.2  34.1
N=C(S)/C=C/N.ONCOP >> N=C(S)CC(N)ONCOP  -15.8  47.4
N=C(S)/C=C/N.ONCOP >> N=C(S)CC(N)POCNO  -17.9  48.8
C#CCC(=O)SN=C=O >> O=C1C=C=CC(=O)SN1  -3.2  59.0
C#CCC(=O)SN=C=O >> C#CC=C=O.[O+]#CN[S-]  65.2  63.8
C#CCC(=O)SN=C=O >> C#CC=C=O.O=C=NS  33.7  65.9
C#CCC(=O)SN=C=O >> O=C=NSc1ccco1  -18.9  69.6
C#CCC(=O)SN=C=O >> O=C=NSC1C=C=CO1  50.4  78.0
C#CCC(=O)SN=C=O >> C#CC=C=O.[OH+]=C=N[S-]  73.8  79.7
C#CCC(=O)SN=C=O >> O=C1C=C=CC(O)=NS1  4.6  88.5
C=CC#CC(=N)O >> C=CC#CC(N)=O  -10.8  35.2
C=CC#CC(=N)O >> OC1=C=C=CCN1  45.0  61.6
C=CC#CC(=N)O >> C=C=C=C=C=N.O  48.2  85.3
C=CC#CC(=N)O >> N=C=C=C=CCO  28.1  86.9
C=CC#CC(=N)O >> C=C/C=C1N=C/1O  22.1  91.5
CC#CC1=CSN1.O=C1C/C1=C/O >> OC1=C(C(O)CC#CC2=CSN2)C1  -6.0  57.3